Computed reactions and barriers (gas phase, electronic energies; relative to separate molecules; products apart, ions in contact; closed-shell steps only; machine-learned potential)

C(C1=[C:2](C[SH:3])C1)=[S:1] → C(=C1\C[C:2]12C[S:3]2)/[SH:1] (rearrangement): broken S3–H4; formed S1–H4, C2–S3; barrier 18.8 ± 0.5 kcal/mol; ΔE = -6.1 ± 0.5 kcal/mol

S[CH2:2]C1=C(C=[S:1])C1 → S/[CH:2]=C1/C/C1=C/[SH:1] ([1,5] hydrogen shift): broken C2–H3; formed S1–H3; barrier 31.9 ± 0.5 kcal/mol; ΔE = -4.2 ± 0.5 kcal/mol

C(C1=C([CH2:2][SH:3])C1)=[S:1] → C(=C1\CC1=[CH2:2])/[S:1][SH:3] ([1,5] shift of a group): broken C2–S3; formed S1–S3; barrier 34.0 ± 0.5 kcal/mol; ΔE = -5.3 ± 0.5 kcal/mol

SCC1=C(C=[S:1])[CH2:2]1 → SCC1=[CH:2]C/1=C\[SH:1] ([1,5] hydrogen shift): broken C2–H3; formed S1–H3; barrier 48.6 ± 0.5 kcal/mol; ΔE = 6.7 ± 0.5 kcal/mol

C1C(C[SH:3])=C1[CH:2]=[S:1] → C1C2=C1[CH:2]([SH:1])[S:3]C2 (rearrangement): broken S3–H4; formed S1–H4, C2–S3; barrier 51.1 ± 0.5 kcal/mol; ΔE = 8.7 ± 0.5 kcal/mol

S=[CH:1]C1=C([CH2:2][SH:3])C1 → S=[C:1]=C1CC1=[CH2:2].[SH2:3] (loss of hydrogen sulfide): broken C1–H4, C2–S3; formed S3–H4; barrier 58.3 ± 0.5 kcal/mol; ΔE = 16.6 ± 0.5 kcal/mol

C=C(C)C(=O)S[C:1]#C[O:2][NH:3][CH3:4] → C=C(C)C(=O)S[CH:1]=C=[O:2].[NH:3]=[CH2:4] (fragmentation): broken O2–N3, C4–H5; formed C1–H5; barrier 12.4 ± 0.9 kcal/mol; ΔE = -48.6 ± 0.8 kcal/mol

C=C(C)C(=O)S[C:1]#C[O:2][NH:3][CH3:4] → C=C(C)C(=O)S[C:1](=C=[O:2])[CH2:4][NH2:3] (rearrangement): broken O2–N3, C4–H5; formed C1–C4, N3–H5; barrier 34.8 ± 0.8 kcal/mol; ΔE = -75.4 ± 0.8 kcal/mol

CC1=C[CH2:1][P:2]1O → C/C(C=[CH2:1])=[P:2]\O (ring opening): broken C1–P2; barrier 18.9 ± 0.5 kcal/mol; ΔE = 3.7 ± 0.4 kcal/mol

C[C:1]1=CC[P:2]1[OH:3] → C/[CH:1]=C/C[P:2]=[O:3] (rearrangement): broken C1–P2, O3–H4; formed C1–H4; barrier 53.7 ± 0.5 kcal/mol; ΔE = 1.9 ± 0.4 kcal/mol

CC1=C[CH2:1][P:2]1[OH:3] → C/C(=C/[CH3:1])[P:2]=[O:3] (rearrangement): broken C1–P2, O3–H4; formed C1–H4; barrier 63.1 ± 0.5 kcal/mol; ΔE = -2.3 ± 0.4 kcal/mol

C1=C2C[CH:4]([OH:3])[N:5]2O1.C=C1[C:1]2=N[C:2]12Br → C=C1[CH:1]([N:5]2OC=C2C[CH:4]=[O:3])N=[C:2]1Br (two become one): broken C1–C2, O3–H6, C4–N5; formed C1–N5, C1–H6; barrier -9.7 ± 0.9 kcal/mol; ΔE = -110.3 ± 0.9 kcal/mol

BrC12N=C1[C:2]2=[CH2:1].C1=C2CC([OH:3])N2O1 → Br[C@]12N=C1[C@@:2]2([CH3:1])[O:3][C@H]1CC2=CON21 (addition): broken O3–H4; formed C1–H4, C2–O3; barrier 55.2 ± 1.0 kcal/mol; ΔE = -21.6 ± 0.9 kcal/mol

C[C@H]1C[N:3](C)[O:2][CH2:1][C@H]1C → C[C@@H](C[NH:3]C)[C@H](C)[CH:1]=[O:2] (rearrangement): broken C1–H4, O2–N3; formed N3–H4; barrier 59.7 ± 2.1 kcal/mol; ΔE = -26.3 ± 0.7 kcal/mol

O=C(CC1[CH2:2][O:3]1)[O-:1] → O=C1CC([O-:3])[CH2:2][O:1]1 ([1,5] shift of a group): broken C2–O3; formed O1–C2; barrier 24.9 ± 0.3 kcal/mol; ΔE = -0.2 ± 0.3 kcal/mol

O=[C:2]([O-])[CH2:1][CH:3]1C[O:4]1 → C([CH:3]=[CH2:1])[O-:4].O=[C:2]=O (loss of carbon dioxide): broken C1–C2, C3–O4; barrier 29.7 ± 0.4 kcal/mol; ΔE = 17.7 ± 0.3 kcal/mol

O=C([CH2:1]C1CO1)[O-:2] → [O-]/C(=[CH:1]\C1CO1)[OH:2] ([1,3] hydrogen shift): broken C1–H3; formed O2–H3; barrier 53.3 ± 0.3 kcal/mol; ΔE = 21.5 ± 0.3 kcal/mol

O=C([CH2:1][CH:3]1C[O:4]1)[O-:2] → O=C(/[CH:1]=[CH:3]/C[O-:4])[OH:2] (rearrangement): broken C1–H5, C3–O4; formed O2–H5; barrier 53.5 ± 0.3 kcal/mol; ΔE = 12.7 ± 0.3 kcal/mol

O=C(C[CH:2]1[CH2:3][O:4]1)[O-:1] → O=C(C[C:2](=[CH2:3])[O-:4])[OH:1] (rearrangement): broken C2–H5, C3–O4; formed O1–H5; barrier 57.0 ± 2.0 kcal/mol; ΔE = -16.6 ± 0.3 kcal/mol

O=C(C[CH:2]1O[CH2:3]1)[O-:1] → O=C1C[CH-:2]O[CH2:3][O:1]1 ([1,4] shift of a group): broken C2–C3; formed O1–C3; barrier 72.4 ± 0.3 kcal/mol; ΔE = 43.9 ± 0.3 kcal/mol